Easiest reactions found, calculated (gas phase, electronic energies; products apart)

reaction, barrier, reaction energy (kcal/mol)
CC(=N)S/C(C)=C1/CS1 -> CC#N.CC(=S)C1CS1 | 33.4 ± 0.6 | -1.2 ± 0.6
CC(=N)S/C(C)=C1/CS1 -> C=C=C1CS1.CC(N)=S | 54.1 ± 0.6 | 30.8 ± 0.6
CC(=N)S/C(C)=C1/CS1 -> C=C(SC(C)=N)C(C)=S | 55.1 ± 2.1 | -6.2 ± 0.6
CC(=N)S/C(C)=C1/CS1 -> CC(=N)C(C)([S-])C1=[S+]C1 | 55.5 ± 2.1 | 52.1 ± 2.1
CC(=N)S/C(C)=C1/CS1 -> C=C([NH-])/[S+]=C(/C)C1CS1 | 63.3 ± 2.1 | 44.7 ± 2.1
O=C1Cc2cn1sc2=S -> O=C1CC2(C=N1)SC2=S | 4.8 ± 2.2 | -77.1 ± 2.1